Isomers by computed energy, kcal/mol (gas phase, electronic energies; best shapes found; from a machine-learned potential, ±0.5 kcal/mol)

CC1CCC(Cl)=CC(=S)C1  0.0
C[C@]12CC[C@@]1(Cl)C=C(S)C2  2.9
CC1CCC(Cl)=C=C(S)C1  29.8
CCC(C)CC(=S)C#CCl  42.2

---

C=C(Cl)C(C)(F)F  0.0
C=C(C)C(F)(F)Cl  1.5
C/C(Cl)=C(/F)CF  11.9
CC1(Cl)CC1(F)F  16.7
C[C@]1(F)C[C@]1(F)Cl  21.4